Easiest reactions found, calculated (gas phase, no zero-point energy; reactants and products apart)

Reactions of COC1=C(O)C1.CON=C=NO

| product | barrier (kJ/mol) | reaction energy (kJ/mol) | kind |
|---|---|---|---|
| CON(C#N)C1(OC)CC1=O.O | 82 ± 9 | -325 ± 4 |  |
| COC1=CC1(O)N(/C=N\O)OC | 103 ± 4 | -179 ± 4 | addition |